Isomers by computed energy, kcal/mol (electronic energies, gas phase; best shapes found)

isomer,energy
C=C1CC(N)=NC1C(=N)N,0.0
C=C1CC(=N)NC1C(=N)N,3.8 ± 0.7
N=C1C[C@@H]2CN=C(N)[C@H]2N1,6.6 ± 0.7
C[C@@]12CC(=N)N[C@@H]1C(N)=N2,8.0 ± 0.7
N=C1C=C2CN[C@@H](N)[C@@H]2N1,10.6 ± 0.7
C=C(C)C(N=C=N)C(=N)N,20.6 ± 0.7

---

isomer,energy
C/C=C/C=C/OC,0.0
C=CC/C=C/OC,6.8 ± 0.3
C=C/C=C\COC,7.9 ± 0.3
CO/C=C/C1CC1,12.3 ± 0.3

---

isomer,energy
C=CC/C(=C/N)C(C)=O,0.0
CC(=O)/C(=C\N)C1CC1,5.1 ± 0.6
C/C(O)=C(/C=N)C1CC1,11.7 ± 0.6
CC(=O)C(C=N)C1CC1,15.0 ± 0.6
C=C(O)/C(=C\N)C1CC1,22.2 ± 0.6

---

isomer,energy
O=C1S[C@@]2(CCl)C[C@@H]1CO2,0.0
O=C1S[C@@]2(Cl)CC[C@@H]1CO2,0.4 ± 0.7
O=C1SC(Cl)=CCC1CO,7.8 ± 0.7
O=C(S)C1CC=C(Cl)OC1,13.3 ± 0.7
OC1=C2CCC(Cl)(OC2)S1,54.8 ± 0.7